Calculated reactions, lowest barriers found (gas phase, electronic energies; products apart; closed-shell steps only; machine-learned potential)

product, reaction energy, barrier (eV)

# CC(C)C(C#N)Cc1ccccc1
CC(C)[C@@]1(C#N)C[C@@]12C=CC=CC2	1.62 ± 0.04	3.37 ± 0.10
CC(C)C(=C=N)Cc1ccccc1	1.16 ± 0.04	4.03 ± 0.04

* * *

# N#CC(CN)CC(=O)O
N#CC1CNC(=O)C1.O	0.11 ± 0.03	1.88 ± 0.03
C=N.N=C=CCC(=O)O	2.14 ± 0.03	2.46 ± 0.03
N=C1OC(=O)CC1CN	0.01 ± 0.03	2.72 ± 0.03
CC(C#N)CN.O=C=O	-0.30 ± 0.03	3.39 ± 0.03
N#CC(C=C=O)CN.O	1.63 ± 0.03	3.66 ± 0.03
N=C1NCC1CC(=O)O	0.55 ± 0.03	3.87 ± 0.03
N=C1[C@@H](C(=O)O)[C@@H]1CN	1.56 ± 0.03	4.30 ± 0.03

* * *

# CC(=O)CCC(C#N)C(F)F
C=CC(C)=O.N=C=CC(F)F	2.17 ± 0.03	3.01 ± 0.03
CC(=O)CC/C(C#N)=C/F.F	0.79 ± 0.03	3.01 ± 0.03
CC1=CCC(C(F)F)C(=N)O1	0.24 ± 0.03	3.49 ± 0.03
C=CC(C#N)C(F)F.CC=O	1.42 ± 0.03	3.96 ± 0.03
C.N#CC(CC=C=O)C(F)F	1.23 ± 0.03	4.20 ± 0.03

* * *

# N#CC(CCCO)C(=O)O
N=C=CCCCO.O=C=O	0.77 ± 0.03	2.05 ± 0.03
N#CC(CCCO)=C(O)O	0.59 ± 0.03	3.03 ± 0.03
C=CCC(C#N)C(=O)O.O	0.54 ± 0.03	3.10 ± 0.03
N#CCCCCO.O=C=O	-0.42 ± 0.03	3.22 ± 0.03